Calculated reactions and barriers (gas phase, no zero-point energy; products apart; closed-shell steps only)

C[C@@H]1[C@@H](C)/C(=N/[CH3:1])C[N:2]1C>>CC1[C-](N=[CH2:1])C[NH+:2](C)C1C
broken C1-H3; formed N2-H3
Ea = 71 ± 1 kcal/mol; ΔE 64 ± 1 kcal/mol

C[C@@H]1N(C)C/C(=[N:1]\C)[C@H:2]1C>>CC1N(C)CC([NH:1]C)=[C:2]1C
broken C2-H3; formed N1-H3
Ea = 80 ± 1 kcal/mol; ΔE 5 ± 1 kcal/mol

C=C1C=[N:1][CH2:2]C1(C)C>>C=C1[CH-][NH+:1]=[CH:2]C1(C)C
broken C2-H3; formed N1-H3
Ea = 70 ± 1 kcal/mol; ΔE 31 ± 1 kcal/mol

C[C:3]1(C)C(=[CH2:1])C=N[CH2:2]1>>C[C:3]1(C)/C(=C\N=[CH2:2])[CH2:1]1
broken C2-C3; formed C1-C3
Ea = 78 ± 1 kcal/mol; ΔE 38 ± 1 kcal/mol

CC1(C)C(=[CH2:1])C=N[CH2:2]1>>CC1(C)C([CH3:1])=CN=[CH:2]1
broken C2-H3; formed C1-H3
Ea = 80 ± 1 kcal/mol; ΔE -2 ± 1 kcal/mol

CC1(C)[C:2](=[CH2:1])[CH:3]=N[CH2:4]1>>CC1(C)[C@@H:2]2[CH2:1][C@@H:3]2N=[CH:4]1
broken C4-H5; formed C1-C3, C2-H5
Ea = 90 ± 2 kcal/mol; ΔE 10 ± 1 kcal/mol

C[CH2:1][CH2:2][O:3]C#[C:4]F>>C[CH:1]=[CH2:2].F[CH:4]=C=[O:3]
broken C1-H5, C2-O3; formed C4-H5
Ea = 33 ± 1 kcal/mol; ΔE -19 ± 1 kcal/mol

F[C:3]#[C:2]OCC[CH3:1]>>F/[CH:3]=[C:2]1/OCC[CH2:1]1
broken C1-H4; formed C1-C2, C3-H4
Ea = 53 ± 2 kcal/mol; ΔE -58 ± 1 kcal/mol

CC[CH2:1]OC#[C:2]F>>CC/[CH:1]=[O+]\[C-]=[CH:2]\F
broken C1-H3; formed C2-H3
Ea = 53 ± 1 kcal/mol; ΔE 18 ± 1 kcal/mol